Lowest calculated barriers found (gas phase, no zero-point energy; reactants and products apart; machine-learned potential)

Reactions of C=C(CC)SC.O=NOC#CS

| product | barrier (kJ/mol) | reaction energy (kJ/mol) | kind |
|---|---|---|---|
| CCC(CC(=C=S)ON=O)SC | 93 ± 4 | -161 ± 4 | addition |

---

Reactions of CO[C@@]12C[C@@H](S1)[C@H]2CCl

| product | barrier (kJ/mol) | reaction energy (kJ/mol) | kind |
|---|---|---|---|
| CO/C(=C\CCl)CC=S | 104 ± 3 | -65 ± 3 |  |
| C=CC(CCl)C(=S)OC | 167 ± 3 | -128 ± 3 |  |
| COC(=S)C/C=C/CCl | 184 ± 3 | -130 ± 3 |  |

---

Reactions of CCCC(C)(O)CC=O

| product | barrier (kJ/mol) | reaction energy (kJ/mol) | kind |
|---|---|---|---|
| C=CO.CCCC(C)=O | 157 ± 2 | +82 ± 2 |  |
| CCC[C@@]1(C)C[C@@H](O)O1 | 214 ± 2 | +43 ± 2 |  |
| C=C(O)CCC.C=CO | 258 ± 2 | +130 ± 2 |  |
| CCC/C(C)=C/C=O.O | 263 ± 2 | +53 ± 2 | loss of water |
| CC/C=C(\C)CC=O.O | 293 ± 2 | +67 ± 2 | loss of water |
| CCCC(C)(O)/C=C/O | 307 ± 2 | +43 ± 2 | [1,3] hydrogen shift |
| C=C(CC=O)CCC.O | 307 ± 2 | +71 ± 2 | loss of water |